Computed reactions, easiest found (gas phase, electronic energies; reactants and products apart; closed-shell steps only)

reactant: C[Si](C)(Cl)Cc1ccco1.S
product: C[Si](C)(Cl)CC1(S)C=CCO1
barrier: 34.0 ± 0.8 kcal/mol
reaction energy: 0.8 ± 0.8 kcal/mol

reactant: C[Si](C)(Cl)Cc1ccco1.S
product: C[Si](C)(Cl)CC1=CC(S)CO1
barrier: 37.9 ± 0.8 kcal/mol
reaction energy: -4.3 ± 0.8 kcal/mol

reactant: C[Si](C)(Cl)Cc1ccco1.S
product: C[Si](C)(Cl)C[C@@H]1C=C[C@@H](S)O1
barrier: 40.1 ± 0.8 kcal/mol
reaction energy: 0.1 ± 0.8 kcal/mol

reactant: C[Si](C)(Cl)Cc1ccco1.S
product: C[Si](C)(Cl)CC1=CCC(S)O1
barrier: 46.6 ± 0.8 kcal/mol
reaction energy: -5.7 ± 0.8 kcal/mol

reactant: OB(O)[SiH2]Cl
product: OB1O[SiH]1Cl.[H][H]
barrier: 59.5 ± 0.4 kcal/mol
reaction energy: 27.8 ± 0.3 kcal/mol

reactant: OB(O)[SiH2]Cl
product: Cl.OB1O[SiH2]1
barrier: 66.0 ± 0.3 kcal/mol
reaction energy: 48.4 ± 0.3 kcal/mol

reactant: OB(O)[SiH2]Cl
product: O=BO.[SiH3]Cl
barrier: 92.0 ± 0.4 kcal/mol
reaction energy: 18.6 ± 0.4 kcal/mol

reactant: C/C(F)=C(/F)C=C=O
product: CC1(F)C(=O)C=C1F
barrier: 25.3 ± 0.6 kcal/mol
reaction energy: -1.4 ± 0.6 kcal/mol

reactant: C/C(F)=C(/F)C=C=O
product: C=C(F)/C(F)=C\C=O
barrier: 36.4 ± 0.6 kcal/mol
reaction energy: -1.1 ± 0.6 kcal/mol

reactant: C/C(F)=C(/F)C=C=O
product: CC(F)=C=CC(=O)F
barrier: 50.3 ± 0.6 kcal/mol
reaction energy: -4.6 ± 0.6 kcal/mol

reactant: C/C(F)=C(/F)C=C=O
product: C=C(F)C1(F)C=C1O
barrier: 70.1 ± 0.6 kcal/mol
reaction energy: 33.7 ± 0.6 kcal/mol

reactant: C/C(F)=C(/F)C=C=O
product: CC(F)=C=C=C=O.F
barrier: 75.2 ± 0.6 kcal/mol
reaction energy: 35.1 ± 0.6 kcal/mol

reactant: C/C(F)=C(/F)C=C=O
product: C=C=C(F)C=C=O.F
barrier: 77.8 ± 0.6 kcal/mol
reaction energy: 28.6 ± 0.6 kcal/mol